[4+2] cycloaddition, calculated reaction energy and barrier (gas phase, no zero-point energy; relative to separate molecules; closed-shell steps only; machine-learned potential)

(reaction energy, barrier; kcal/mol)
C1=CCC=C1.CC(=N)c1ccco1 | C[C@@]1(c2ccco2)N[C@H]2C=C[C@@H]1C2 | -12.1 ± 0.9 | 21.7 ± 0.9
C#N.CC(=N)c1ccncc1 | CC(=N)C12C=CN(C=C1)C=N2 | +37.0 ± 0.8 | 55.3 ± 0.8
CC=N.c1ccncc1 | C[C@@H]1N[C@@H]2C=C[C@H]1N=C2 | +9.0 ± 0.7 | 35.0 ± 0.7
N=CCCCl.Oc1ccccc1 | O[C@]12C=C[C@H](C=C1)[C@@H](CCCl)N2 | +11.2 ± 0.8 | 38.5 ± 0.8
C1=CCC=C1.CC(=N)OC(F)(F)F | C[C@@]1(OC(F)(F)F)N[C@@H]2C=C[C@H]1C2 | -11.7 ± 0.9 | 26.2 ± 0.9
C=C/C=C\OC.N=CCC1CO1 | CO[C@@H]1C=CC[C@H](C[C@@H]2CO2)N1 | -34.7 ± 0.8 | 24.5 ± 0.8
C=C/C=C/OC.C=CCCC=N | CO[C@@H]1C=CCC[C@@H]1CCC=N | -39.2 ± 0.8 | 25.8 ± 0.8
N=CCO.c1ccncc1 | OC[C@@H]1N[C@H]2C=C[C@@H]1C=N2 | +7.9 ± 0.7 | 32.4 ± 0.7
C#CCC=N.C1=CCC=C1 | C#CC[C@@H]1N[C@@H]2C=C[C@H]1C2 | -16.5 ± 0.7 | 21.8 ± 0.7
C1=CCC=C1.C=CCCC=N | N=CCC[C@@H]1C[C@H]2C=C[C@@H]1C2 | -27.3 ± 0.8 | 22.5 ± 0.8
CCC=N.c1c[nH]cn1 | CC[C@@H]1N[C@H]2N=C[C@@H]1N2 | +6.3 ± 0.6 | 34.5 ± 0.6
C1=CCC=C1.C=CCC=N | N=CC[C@@H]1C[C@@H]2C=C[C@H]1C2 | -27.9 ± 0.7 | 19.1 ± 0.7
C=CC=C.CC(=N)CC#N | CC1(CC#N)CC=CCN1 | -31.8 ± 0.7 | 29.2 ± 0.8
C#[N+][O-].CC(=N)c1ccc(C)cc1 | CC(=N)[C@]12C=C[C@](C)(C=C1)C=[N+]2[O-] | +13.3 ± 0.9 | 39.8 ± 2.2
C=CC=C.CC(=N)S(C)=O | C=CC1CO[S+](C)[C-](C)N1 | +21.5 ± 0.7 | 66.3 ± 0.8
CC=N.c1c[nH]cn1 | C[C@@H]1N[C@H]2C=N[C@@H]1N2 | +6.1 ± 0.6 | 30.0 ± 0.6
C#CCC=N.Nc1ccccc1 | N=CCC1=C[C@@H]2C=C[C@H]1C(N)=C2 | -6.6 ± 0.8 | 38.9 ± 0.8
CC(=N)Br.Nc1ccccc1 | C[C@@]1(Br)N[C@H]2C=C[C@@H]1C=C2N | +17.7 ± 0.8 | 44.4 ± 0.8
C1=CCC=C1.N=CCCl | ClC[C@@H]1N[C@@H]2C=C[C@H]1C2 | -18.4 ± 0.6 | 17.6 ± 0.6
CC(=N)c1ccc(Cl)cc1.c1ccoc1 | CC(=N)C1=CC=C(Cl)[C@@H]2[C@H]1[C@H]1C=C[C@@H]2O1 | +14.8 ± 1.1 | 36.7 ± 1.1
CC(=N)C(F)F.c1cc[nH]c1 | C[C@@]1(C(F)F)N[C@H]2C=C[C@@H]1N2 | +6.1 ± 0.8 | 28.3 ± 0.8
C=CC=C.CC(=N)S(C)=O | CS(=O)C1(C)CC=CCN1 | -30.6 ± 0.7 | 27.4 ± 0.7
C#N.CC(=N)c1ccc(C#N)cc1 | CC(=N)[C@]12C=C[C@](C#N)(C=C1)C=N2 | +27.5 ± 0.9 | 46.5 ± 0.9
ClC1C=C1Br.O=C1C=COC1 | Cl[C@@H]1[C@@H]2OC3=C[C@H](OC3)[C@]12Br | +37.1 ± 0.8 | 51.9 ± 0.8
C=CC(=C)OC.CC(=N)S(C)(=O)=O | C=C(OC)C1COS(C)(=O)=C(C)N1 | +31.3 ± 0.9 | 70.9 ± 0.9